Computed barriers and reaction energies (electronic energies, gas phase; relative to separate molecules; products apart, ions in contact; closed-shell steps only)

CC(C1C[CH:2]=[CH:3]CC1(C)C)[CH3:1]>>C[C@@H]1[C@@H]2C[C@H:2]([CH2:1]1)[CH2:3]CC2(C)C
broken C1–H4; formed C1–C2, C3–H4
activation energy 3.39 ± 0.09 eV, ΔE = -0.70 ± 0.02 eV

CC(C)[CH:1]1[CH2:2]C=CC[C:3]1(C)C>>CC(C)/[CH:1]=[CH:2]/C=C\C[CH:3](C)C
broken C1–C3, C2–H4; formed C3–H4
activation energy 4.65 ± 0.03 eV, ΔE = 0.57 ± 0.02 eV

FC(F)(F)c1ccc(C[C:1]#[N:2])cc1.N[NH2:3]>>N[NH:3][C:1](Cc1ccc(C(F)(F)F)cc1)=[NH:2]
broken N3–H4; formed C1–N3, N2–H4
activation energy 2.27 ± 0.05 eV, ΔE = -0.75 ± 0.05 eV

N#CCc1cc[c:1](C(F)(F)F)[cH:2]c1.N[NH2:3]>>N#CCC1=C[C@H:2]([NH:3]N)[C@@H:1](C(F)(F)F)C=C1
broken N3–H4; formed C1–H4, C2–N3
activation energy 2.56 ± 0.05 eV, ΔE = 0.52 ± 0.05 eV

N#CCc1ccc(C(F)(F)F)[cH:2][cH:1]1.N[NH2:3]>>N#CCC1=CC=C(C(F)(F)F)[CH2:2][CH:1]1[NH:3]N
broken N3–H4; formed C1–N3, C2–H4
activation energy 2.68 ± 0.05 eV, ΔE = 0.45 ± 0.05 eV

C[NH2:3].c1coc(C[C:1]#[N:2])c1>>C[NH:3][C:1](Cc1ccco1)=[NH:2]
broken N3–H4; formed C1–N3, N2–H4
activation energy 2.12 ± 0.03 eV, ΔE = -0.70 ± 0.03 eV

C[NH2:3].N#CC[c:1]1cc[cH:2]o1>>C[NH:3][C@H:2]1C=C[C@H:1](CC#N)O1
broken N3–H4; formed C1–H4, C2–N3
activation energy 2.24 ± 0.03 eV, ΔE = -0.27 ± 0.03 eV

C[NH2:3].N#CCc1c[cH:1][cH:2]o1>>C[NH:3][CH:2]1OC(CC#N)=C[CH2:1]1
broken N3–H4; formed C1–H4, C2–N3
activation energy 2.34 ± 0.03 eV, ΔE = -0.41 ± 0.03 eV

C=C(CO)[CH:3]1[CH2:1][O:2]1>>C=C(CO)[CH2:3][CH:1]=[O:2]
broken C1–H4, O2–C3; formed C3–H4
activation energy 2.36 ± 0.09 eV, ΔE = -0.94 ± 0.01 eV

C=C(CO)[CH:2]1O[CH2:1]1>>C=C(CO)[CH-:2][O+]=[CH2:1]
broken C1–C2
activation energy 2.52 ± 0.01 eV, ΔE = 1.79 ± 0.01 eV

C=C(CO)[CH:3]1[CH2:1][O:2]1>>C=C(CO)[C:3]([CH3:1])=[O:2]
broken C1–O2, C3–H4; formed C1–H4
activation energy 2.86 ± 0.09 eV, ΔE = -1.30 ± 0.01 eV

C1OC1[C:1](C[OH:3])=[CH2:2]>>C1O[C@@H]1[C@:1]1([CH3:2])C[O:3]1
broken O3–H4; formed C1–O3, C2–H4
activation energy 3.00 ± 0.01 eV, ΔE = 0.37 ± 0.01 eV

C1OC1[C:1](C[OH:3])=[CH2:2]>>C1O[C@@H]1[C@@:1]1([CH3:2])C[O:3]1
broken O3–H4; formed C1–O3, C2–H4
activation energy 3.09 ± 0.01 eV, ΔE = 0.40 ± 0.01 eV

OCC([CH:3]1[CH2:1][O:2]1)=[CH2:4]>>OC/C(=[CH:3]/[CH:1]=[O:2])[CH3:4]
broken C1–H5, O2–C3; formed C4–H5
activation energy 3.59 ± 0.09 eV, ΔE = -1.04 ± 0.01 eV

C[NH2:3].OB(O)C[C:1]#[N:2]>>C[NH:3][C:1](CB(O)O)=[NH:2]
broken N3–H4; formed C1–N3, N2–H4
activation energy 2.09 ± 0.03 eV, ΔE = -0.77 ± 0.02 eV

N#C[CH2:1][B:2](O)O.N[CH3:3]>>N#C[CH3:1].N[CH2:3][B:2](O)O
broken C1–B2, C3–H4; formed C1–H4, B2–C3
activation energy 2.92 ± 0.02 eV, ΔE = 0.00 ± 0.02 eV

N#CCB(O)[OH:1].[CH3:2][NH2:3]>>N#CCB(O)[O:1][CH3:2].[NH3:3]
broken O1–H4, C2–N3; formed O1–C2, H4–N3
activation energy 3.30 ± 0.03 eV, ΔE = 0.26 ± 0.02 eV

COCC[C:1]#[N:2].c1c[cH:4]o[cH:3]1>>COCC[C:1]1=[N:2][C@@H:3]2C=C[C@H:4]1O2
formed C1–C4, N2–C3
activation energy 1.50 ± 0.03 eV, ΔE = 0.61 ± 0.03 eV

COC[CH2:1]C#[N:2].c1c[cH:3][cH:4]o1>>COC[CH:1]=C=[N:2][CH:3]1C=CO[CH2:4]1
broken C1–H5; formed N2–C3, H5–C4
activation energy 2.30 ± 0.03 eV, ΔE = 1.12 ± 0.03 eV

C[O:2][CH2:1]CC#N.c1c[cH:3][cH:4]o1>>C[O:2][C@@H:4]1OC=C[C@@H:3]1[CH2:1]CC#N
broken C1–O2; formed C1–C3, O2–C4
activation energy 3.35 ± 0.09 eV, ΔE = -0.65 ± 0.03 eV

COCC[C:1]#[N:2].c1o[cH:4]c[cH:3]1>>COCC[C:1](=[NH:2])[CH:4]1C=[C:3]=CO1
broken C3–H5; formed C1–C4, N2–H5
activation energy 4.00 ± 0.04 eV, ΔE = 2.78 ± 0.03 eV

CC(C)C[C:1](=O)O[O-:2]>>CC(C)C[C:1]1([O-])O[O:2]1
formed C1–O2
activation energy 0.49 ± 0.01 eV, ΔE = 0.33 ± 0.01 eV

CC(C)[CH2:1]C(=O)O[O-:2]>>CC(C)/[CH:1]=C(\[O-])O[OH:2]
broken C1–H3; formed O2–H3
activation energy 0.85 ± 0.02 eV, ΔE = 0.25 ± 0.01 eV

CC(C)[CH2:1]C(=O)O[O-:2]>>CC(C)/[CH:1]=C(/[O-])O[OH:2]
broken C1–H3; formed O2–H3
activation energy 0.94 ± 0.01 eV, ΔE = 0.31 ± 0.01 eV

C[CH:2](CC(=O)O[O-:1])[CH3:3]>>C[CH:2]1CC(=O)O[O:1]1.[CH3-:3]
broken C2–C3; formed O1–C2
activation energy 2.91 ± 0.02 eV, ΔE = 2.39 ± 0.01 eV

CC(N[C:2]#CN(C)C)O[CH2:1]C>>C[C@@H]1N[C@@H:2]([C]N(C)C)[C@H:1](C)O1
broken C1–H3; formed C1–C2, C2–H3
activation energy 2.26 ± 0.03 eV, ΔE = -0.30 ± 0.03 eV

CCOC(C)[NH:1][C:2]#CN(C)C>>CCOC(C)/[N:1]=[CH:2]\[C]N(C)C
broken N1–H3; formed C2–H3
activation energy 2.94 ± 0.03 eV, ΔE = 0.20 ± 0.03 eV

CC(NC#CN(C)C)[O:3][CH2:2][CH3:1]>>CC(NC#CN(C)C)[OH:3].[CH2:1]=[CH2:2]
broken C1–H4, C2–O3; formed O3–H4
activation energy 3.23 ± 0.03 eV, ΔE = 0.77 ± 0.03 eV

CCO[CH:1]([CH3:2])[NH:3]C#CN(C)C>>CCO/[CH:1]=[N:3]/C#CN(C)C.[CH4:2]
broken C1–C2, N3–H4; formed C2–H4
activation energy 4.53 ± 0.03 eV, ΔE = 0.38 ± 0.03 eV